Lowest calculated barriers found (gas phase, electronic energies; products apart; closed-shell steps only)

reaction, barrier, reaction energy (kcal/mol)
C=C(SN)C(C)(F)OC>>C=C(OC)C(=C)SN.F,52.0 ± 0.6,18.4 ± 0.6
C=C(SN)C(C)(F)OC>>C/C(F)=C(/C)SN.C=O,53.9 ± 0.6,17.1 ± 0.6
C=C(SN)C(C)(F)OC>>CO/C(C)=C(/CF)SN,64.0 ± 0.6,11.0 ± 0.6
C=C(SN)C(C)(F)OC>>CC[C@]1(SN)O[C@@]1(C)F,76.3 ± 0.7,3.4 ± 0.6
CC1(C)[C@H]2CC[C@@H]1N2>>CCC1N=CC1(C)C,73.7 ± 2.1,1.8 ± 0.6
CC1(C)[C@H]2CC[C@@H]1N2>>CC(C)C1CC[C]N1,74.5 ± 0.6,12.2 ± 0.6
CC1(C)[C@H]2CC[C@@H]1N2>>CC(C)=CCCC=N,78.2 ± 0.6,-5.8 ± 0.6
CC1(C)[C@H]2CC[C@@H]1N2>>C[C-]1C2CCC1[NH+]2C,103.9 ± 0.6,68.7 ± 0.6
CC1=C=C(Br)SOS1>>CC1(Br)C#CSOS1,52.1 ± 0.6,14.6 ± 0.6
CC1=C=C(Br)SOS1>>C=C1C=C(Br)SOS1,52.2 ± 0.6,-28.1 ± 0.6